Isomers, calculated energies in kJ/mol (electronic energies, gas phase; best shapes found; ±2 kJ/mol)

S=C1NCC1Cl  0
N=CCC(=S)Cl  12
SC1=NCC1Cl  48
SC1=C(Cl)CN1  91
C=[NH+]/C([S-])=C/Cl  134

C=C(C)C#CCCCF  0
CC(C)=C=C=CCCF  35
C[C@@H]1C#CCC[C@H](F)C1  43
CC(C)=C=C1CC1CF  73

CNC(=O)C(=O)O  0
C/N=C(/O)C(=O)O  71
COC(=N)C(=O)O  73
CN1C(=O)C1(O)O  225

CC1SSC(CF)=C1ON  0
C[C@@H]1SS/C(=C/F)[C@@H]1ON  10
C/C(S)=C(\ON)C(=S)CF  71
CC(=S)C(ON)C(=S)CF  72